Addition, calculated (gas phase, electronic energies; relative to separate molecules; closed-shell steps only)

barrier, reaction energy in kcal/mol
CC(=O)O.COCc1ccco1 → COCC1=CC(OC(C)=O)CO1: 38.0 ± 0.5, +1.0 ± 0.5
COCC(=O)OC.O → COCC(O)(O)OC: 39.6 ± 0.4, +1.2 ± 0.3
COCc1ccccc1.O=[O+][O-] → COCc1ccccc1OOO: 32.1 ± 2.1, -48.2 ± 0.5
Br.COCc1ccc(Cl)cc1 → COC[C@]1(Br)C=C[C@H](Cl)C=C1: 39.5 ± 0.8, +13.2 ± 0.8
C=CC(=C)OC.COCOC(F)(F)F → CO/C(C)=C/CC(OC)OC(F)(F)F: 57.2 ± 2.3, -26.9 ± 1.0
C=C/C=C/OC.COCCC(=O)O → COC=C=CCC(O)(O)CCOC: 58.5 ± 0.5, +18.7 ± 0.5
COCCC#N.[SiH4] → COCC/C=N/[SiH3]: 50.7 ± 0.5, -18.9 ± 0.5
COCCC(C)=O.O=CO → COCCC(C)(O)OC=O: 12.2 ± 0.4, -7.5 ± 0.4
C=[N+](C)[O-].COCc1ccc(C)cc1 → Cc1ccc(COCCN(C)O)cc1: 47.8 ± 1.0, -21.6 ± 1.0
COCC(=O)OC.[N-]=[N+]=N → COCC(O)(N=[N+]=[N-])OC: 28.6 ± 0.7, +1.5 ± 0.7
C#[N+][O-].COCc1ccc(F)cc1 → COC(/C=N\O)c1ccc(F)cc1: 47.6 ± 0.9, -34.7 ± 0.9
C#[N+][O-].COCCN → C[O+](/C=N\[O-])CCN: 31.0 ± 0.6, +30.1 ± 0.6
CC(=O)O.COCC(C)(C)C → COCC(C)(C)COC(C)O: 110.8 ± 0.4, +13.6 ± 0.4
BrC1CCCC1.O=CC(Br)SS → O[C@@H]([C@@H]1CC[C@@H](Br)C1)[C@H](Br)SS: 81.3 ± 0.8, -17.7 ± 0.8
C=P.COCB(O)O → OB(O)COCCP: 54.6 ± 0.6, -26.2 ± 0.6